Calculated barriers for different R in [R]C=CC with hydrogen fluoride (addition) (electronic energies, gas phase; relative to separate molecules; lowest routes found; from a machine-learned potential)

R = ethynyl: C#C/C=C/C.F → C#CCC(C)F

barrier, kcal/mol
C/C=C/[Si](C)(C)C.F → CC(F)C[Si](C)(C)C: 41.3 ± 0.6
C=CC.F → CC(C)F: 43.5 ± 0.3
C/C=C/c1ccc(Cl)cc1.F → CC(F)Cc1ccc(Cl)cc1: 46.2 ± 0.8
C/C=C/c1ccc(C#N)cc1.F → CC(F)Cc1ccc(C#N)cc1: 46.4 ± 0.8
C#C/C=C/C.F → C#CCC(C)F: 47.2 ± 0.4
C/C=C/c1cccs1.F → CC(F)Cc1cccs1: 48.5 ± 0.6
C/C=C/OC.F → COCC(C)F: 52.0 ± 0.4